Loss of hydrogen sulfide: 6 computed examples (gas phase, no zero-point energy; products apart; closed-shell steps only)

(barrier, reaction energy; kcal/mol)
CNC(O)(S)CF>>CNC(=O)CF.S  23.4 ± 0.5  -8.2 ± 0.5
C/C(N)=C\N(S)C#CN>>C=C(N)/C=N/C#CN.S  25.4 ± 2.1  -5.5 ± 0.6
CNC(O)(S)CF>>C/N=C(\O)CF.S  30.0 ± 0.5  +8.0 ± 0.5
NCS/C(O)=C\NS>>N=CC(=O)SCN.S  54.7 ± 2.1  -9.1 ± 0.6
CC=C=C(C)CS>>C=C(C)C#CC.S  58.2 ± 0.5  +17.0 ± 0.5
C[C@@H](S)[C@@H](C)CS>>C=C(C)C(C)S.S  73.3 ± 0.5  +17.9 ± 0.5